Calculated reactions, lowest barriers found (gas phase, no zero-point energy; products apart; machine-learned potential, ±0.6 kcal/mol)

From C=C1O[C@H](O)CN[C@@H]1S
1. C=C1O[C@H](O)C[NH2+][C@@H]1[S-]; barrier 33.1 kcal/mol; ΔE = 18.1 kcal/mol
2. C=C1C=NCC(O)O1.S; barrier 37.4 kcal/mol; ΔE = 10.4 kcal/mol
3. C[C@@]1(C=S)NC[C@@H](O)O1; barrier 46.4 kcal/mol; ΔE = -4.4 kcal/mol
4. CC(=O)C(S)N/C=C\O; barrier 57.5 kcal/mol; ΔE = -1.9 kcal/mol
5. CC(=O)C(S)N/C=C/O; barrier 60.3 kcal/mol; ΔE = 2.3 kcal/mol
6. C/C(=C/S)OC(O)C=N; barrier 68.5 kcal/mol; ΔE = 9.4 kcal/mol
7. C=C(O)C(S)N/C=C/O; barrier 75.9 kcal/mol; ΔE = 15.4 kcal/mol